Loss of hydrogen sulfide, calculated (electronic energies, gas phase; products apart; closed-shell steps only)

(barrier, reaction energy; kJ/mol)
CC[C@](C)(S)[C@H](C)C(=S)OC>>C/C=C(\C)C(C)C(=S)OC.S  258 ± 3  79 ± 3
CC(/C=C\O)=C(\S)CS>>C=C(S)C(C)=C=CO.S  245 ± 3  139 ± 3
O[C@]1(S)C[C@H]2CCN[C@H]21>>O=C1C[C@H]2CCN[C@@H]12.S  215 ± 3  43 ± 3
CC(/C=C\O)=C(\S)CS>>C=C(S)C(=C)/C=C\O.S  262 ± 9  100 ± 3
CC(F)C#CCS>>C=C=C=C(C)F.S  287 ± 2  107 ± 2
FC1=NCCC1S>>FC1=CCC=N1.S  242 ± 2  89 ± 2
OC1(S)C=C1Br>>O=C1C=C1Br.S  170 ± 2  19 ± 2
C/C(F)=C(/CCl)C(S)C=O>>C=C(F)/C(=C\C=O)CCl.S  224 ± 3  86 ± 3
C/C(=C/[SiH3])C(O)(S)Cl>>C/C(=C/[SiH3])C(=O)Cl.S  192 ± 2  3 ± 2
CO[SiH](C)S>>C=[SiH]OC.S  332 ± 2  299 ± 2
OCCC(F)S>>OC/C=C/F.S  296 ± 2  97 ± 2
CC[C@](C)(S)[C@H](C)C(=S)OC>>CC/C(C)=C(\C)C(=S)OC.S  276 ± 3  78 ± 3